Lowest calculated barriers found (gas phase, no zero-point energy; from a machine-learned potential, ±2 kJ/mol)

{
  "reactant": "O=NC1COCP1O",
  "reactions_kj_mol": [
    {
      "product": "O=PCOC/C=N/O",
      "barrier": 86,
      "reaction_energy": 10
    },
    {
      "product": "O/N=C1/COCP1O",
      "barrier": 219,
      "reaction_energy": -61,
      "type": "[1,3] hydrogen shift"
    },
    {
      "product": "C=C(N=O)P(O)CO",
      "barrier": 247,
      "reaction_energy": 32
    },
    {
      "product": "O=NCCOCP=O",
      "barrier": 298,
      "reaction_energy": 83
    }
  ]
}